Calculated reactions, lowest barriers found (electronic energies, gas phase; products apart; from a machine-learned potential, ±3 kJ/mol)

Reactions of C=C1CC/C(=N\C(O)CC)O1

| product | reaction energy (kJ/mol) | barrier (kJ/mol) | kind |
|---|---|---|---|
| C=C1CCC(=N)O1.CCC=O | 44 | 190 |  |
| C=C1CC/C(=N\C=C\C)O1.O | 57 | 308 | loss of water |
| C=C1CC=C(/N=C\O)O1.CC | 77 | 344 | loss of ethane |

Reactions of C#CCC(=O)CC(=O)CC#N

| product | reaction energy (kJ/mol) | barrier (kJ/mol) | kind |
|---|---|---|---|
| C#CCC(=O)C/C(O)=C\C#N | 9 | 198 |  |
| N#CCC1(O)C=C=CC(=O)C1 | 65 | 219 |  |
| C=C=C.N#CCC(=O)C=C=O | 87 | 245 |  |
| N#CCC(=O)Cc1ccco1 | -129 | 258 |  |
| C#CCC(=O)/C=C(/O)CC#N | 24 | 264 | [1,3] hydrogen shift |

Reactions of CS(=O)C(=O)CC(=O)CC#N

| product | reaction energy (kJ/mol) | barrier (kJ/mol) | kind |
|---|---|---|---|
| CSO.N#CCC(=O)C=C=O | 63 | 104 |  |

Reactions of C=CC(CC)(OC)C(=S)Cl

| product | reaction energy (kJ/mol) | barrier (kJ/mol) | kind |
|---|---|---|---|
| C=C/C(CC)=C(/S)Cl.C=O | 39 | 183 | loss of formaldehyde |
| C/C=C(\CC)C(=S)Cl.C=O | 13 | 193 | loss of formaldehyde |
| C/C=C(/CC)C(=S)Cl.C=O | 25 | 202 | loss of formaldehyde |
| C=C.C=C/C(OC)=C(\S)Cl | 115 | 211 | loss of ethylene |
| C/C=C(/OC)C(=S)Cl.C=C | 103 | 253 | loss of ethylene |
| C=C/C(=C\C)C(=S)Cl.CO | 54 | 292 | loss of methanol |